Loss of ammonia, calculated reaction energy (gas phase, electronic energies; products apart; closed-shell steps only; machine-learned potential, ±0.7 kcal/mol)

(reaction energy; kcal/mol)
CC(C)=C1CCN=CN1N → C=C(C)C1=NC=NCC1.N: -11
C=C(N)[C@H](N)[C@@H](C=O)CO → C=C(N)/C=C(/C=O)CO.N: 15
CCC(C)(CON)SC → CCC(C)(C=O)SC.N: -34
NC(=O)CCCCC(=O)O → N.O=C=CCCCC(=O)O: 38
CN(N)C1ONCC(=O)O1 → C=NC1ONCC(=O)O1.N: -5
CP(C)(=O)CCCC(N)=O → CP(C)(=O)CCC=C=O.N: 44